Loss of propene: 8 computed examples (gas phase, no zero-point energy; closed-shell steps only; from a machine-learned potential, ±0.6 kcal/mol)

barrier in kcal/mol
- C=CC[C@@H]([SiH3])[C@@H](C)F → C=CC.CC(F)C=[SiH2]: 65.6
- CC(C)SC#CC=N → C=CC.N=CC=C=S: 39.9
- C=CCC(=O)NO[SiH](C)C → C=CC.C[SiH](C)ON=C=O: 59.4
- CC[C@@H](C(C)C)[C@@H](Cl)OC → C=CC.CCCC(Cl)OC: 117.9
- CCCN(N)C(C)=O → C/C(O)=N\N.C=CC: 62.3
- C=CC(CCl)C(C)C → C/C=C/CCl.C=CC: 59.5
- CC(C)NC(C)(F)Cl → C=CC.CC(N)(F)Cl: 80.0
- CC(C)NCOC=N → C=CC.N=COCN: 77.6